Calculated reaction energies (gas phase, electronic energies; products apart; from a machine-learned potential, ±0.02 eV)

**CC(O)=C(CN)CN**

| product | reaction energy (eV) |
|---|---|
| C=C(CN)C(C)=O.N | 0.26 |
| CC(=O)/C(=C/N)CN.[H][H] | 0.67 |
| C=C(O)C(=C)CN.N | 0.80 |
| CC(=O)C(CN)CN | -0.23 |
| C[C@H](O)[C@]1(CN)CN1 | 0.67 |
| C[C@H](O)[C@@]1(CN)CN1 | 0.66 |
| C.NCC(=C=O)CN | 0.89 |

---

**CC1=C(C)C(S)NC1**

| product | reaction energy (eV) |
|---|---|
| CC1=C(C)C([S-])[NH2+]C1 | 0.78 |
| Cc1c[nH]cc1C.S | -0.08 |
| C[C@H]1CN[C@@H]2S[C@]12C | 0.07 |
| C=C(C)C(C)(S)C=N | 0.55 |
| C/C=C(\C)CNC=S | 0.13 |
| C[C@H]1CN2[C@@H](S)[C@@]12C | 1.53 |